CC(C)(C)C=N with 5 partners: lowest computed barriers found (electronic energies, gas phase; relative to separate molecules; ±0.03 eV)

| partner | products | barrier (eV) | reaction energy (eV) |
|---|---|---|---|
| ozone | CC(C)(C)C1NOOO1 | 0.38 | -1.19 |
| nitrone | CN1CNC(C(C)(C)C)O1 | 0.73 | -1.11 |
| vinyl alcohol | C=COC(N)C(C)(C)C | 1.16 | -0.71 |
| hydroxylamine | CC(C)(C)C(N)NO | 1.73 | -0.80 |
| N,N-dimethylvinylamine | CC(/N=C\C(C)(C)C)N(C)C | 1.95 | -0.54 |